Calculated reactions, lowest barriers found (gas phase, no zero-point energy; relative to separate molecules; machine-learned potential)

F/C=C/C(=S)S.O=NC[SiH3]

| product | barrier (kJ/mol) | reaction energy (kJ/mol) | kind |
|---|---|---|---|
| F/C=C/C(=S)SONC[SiH3] | 49 ± 3 | -32 ± 3 | addition |
| ON(C[SiH3])SC(=S)/C=C/F | 50 ± 3 | -65 ± 3 | addition |
| O=[N+](C[SiH3])C(F)/C=C(/[S-])S | 50 ± 3 | +5 ± 9 | addition |
| FC(CC(=S)S)O/N=C\[SiH3] | 120 ± 3 | -156 ± 3 | addition |
| FC(CC(=S)S)O/N=C/[SiH3] | 125 ± 3 | -152 ± 3 | addition |
| FCC(O/N=C\[SiH3])C(=S)S | 168 ± 3 | -118 ± 3 | addition |


N=C(CN)[NH2+][B-]12CCN1C2

| product | barrier (kJ/mol) | reaction energy (kJ/mol) | kind |
|---|---|---|---|
| N=C(CN)CCN1CB1N | 215 ± 3 | -154 ± 3 |  |